Isomers, calculated energies in eV (gas phase, electronic energies; best shapes found; ±0.03 eV)

| isomer | energy |
|---|---|
| c1cc[nH]c1 | 0.00 |
| C1=CCN=C1 | 0.64 |
| C1=CN=CC1 | 0.72 |
| [C-]#[N+]CC=C | 1.63 |

---

| isomer | energy |
|---|---|
| S=C1CCSC1Cl | 0.00 |
| Cl[C@]12SCC[C@H]1S2 | 0.05 |
| S=C(Cl)C1CCS1 | 0.58 |
| S/C(Cl)=C1\CCS1 | 0.65 |

---

| isomer | energy |
|---|---|
| CC1OC(C=S)=NCS1 | 0.00 |
| C[C@]12O[C@@]1(C=S)NCS2 | 0.51 |
| CC(=O)SCNC#CS | 0.83 |
| CC1OC(=C=S)NCS1 | 0.95 |
| C=NC(=C=S)OC(C)S | 1.51 |
| C=COC(=C=S)NCS | 1.89 |

---

| isomer | energy |
|---|---|
| CC(=O)C(C)C#N | 0.00 |
| C/C(C#N)=C/CO | 0.63 |
| C[C@H](C#N)[C@H]1CO1 | 1.19 |
| CC=C=NCC=O | 1.69 |

---

| isomer | energy |
|---|---|
| NC1CC(Br)=NC(=O)O1 | 0.00 |
| NC(Br)(CC=O)N=C=O | 0.09 |
| NC(C=O)(CBr)N=C=O | 0.20 |
| C=COC(=O)/N=C(/N)Br | 0.39 |
| O=C=N[C@]1(Br)C[C@H](O)N1 | 0.61 |
| O=C=N[C@]1(Br)C[C@@H](O)N1 | 0.67 |

---

| isomer | energy |
|---|---|
| CC(=O)C(CO)CN(C)C | 0.00 |
| CN(C)CC(CO)CC=O | 0.19 |
| CN(C)C/C(=C/CO)CO | 0.68 |
| CN(C)C[C@H](CO)[C@H]1CO1 | 1.12 |
| C[N+]1(C)C[C@H](CO)[C@H]([O-])C1 | 1.66 |